[1,5] hydrogen shift: 7 computed examples (gas phase, no zero-point energy; closed-shell steps only)

(reaction energy; kcal/mol)
C=C/C=C(/N)NC | C/C=C\C(N)=N\C | -6.5 ± 0.5
O=C=CC1=CCCO1 | O=C/C=C1\C=CCO1 | -7.5 ± 0.3
CCC(/C=C\Cl)=C/C=O | CC/C(C=C=O)=C/CCl | -0.4 ± 0.6
CC(=O)/N=C\[C@@H]1C[C@H]1O | C/C(O)=N/C=C1/CC1O | 16.4 ± 0.6
CC1=CCN(C)C(C)=C1Br | CC1=C(Br)C(C)N(C)C=C1 | -3.3 ± 0.7
C/N=C1\CPC(C)=C1C | CNC1=C(C)C(C)=PC1 | -0.5 ± 0.6
N=C1C=NCO1 | Nc1cnco1 | -4.8 ± 0.4